Computed reactions, easiest found (gas phase, no zero-point energy; reactants and products apart; closed-shell steps only)

Reactant: C[Si](C)(C)c1ncccn1
Product: C[Si]1(C)CC12N=CCC=N2
Reaction energy: +45 ± 1 kcal/mol
Barrier: 79 ± 1 kcal/mol

Reactant: C[Si](C)(C)c1ncccn1
Product: C=[Si](C)C.c1cncnc1
Reaction energy: +52 ± 1 kcal/mol
Barrier: 92 ± 1 kcal/mol

Reactant: C[Si](C)(C)c1ncccn1
Product: C.C=[Si](C)c1ncccn1
Reaction energy: +52 ± 1 kcal/mol
Barrier: 95 ± 1 kcal/mol

Reactant: C[Si](C)(C)c1ncccn1
Product: C[Si](C)(C)C1=N[C@H]2[C@@H]3[C@H]2N13
Reaction energy: +72 ± 1 kcal/mol
Barrier: 96 ± 1 kcal/mol

* * *

Reactant: COC[C@@H](Cl)[C@H]1CC(=N)CN1
Product: CO/C=C/C1CC(=N)CN1.Cl
Reaction energy: +17 ± 1 kcal/mol
Barrier: 63 ± 1 kcal/mol

Reactant: COC[C@@H](Cl)[C@H]1CC(=N)CN1
Product: COC[C@@H](Cl)[C@@H](C)NCC#N
Reaction energy: +4 ± 1 kcal/mol
Barrier: 99 ± 1 kcal/mol

Reactant: COC[C@@H](Cl)[C@H]1CC(=N)CN1
Product: CN[C@H](CC#N)[C@H](Cl)COC
Reaction energy: +1 ± 1 kcal/mol
Barrier: 100 ± 1 kcal/mol

* * *

Reactant: C=CC(O)(F)S.CC1C=CC1=S
Product: CC1=C[C@@H](CC[C@](O)(F)S)C1=S
Reaction energy: -32 ± 1 kcal/mol
Barrier: 30 ± 1 kcal/mol

Reactant: C=CC(O)(F)S.CC1C=CC1=S
Product: C[C@@H]1C2=C[C@H]1[C@H]([C@](O)(F)S)CS2
Reaction energy: +4 ± 1 kcal/mol
Barrier: 31 ± 1 kcal/mol

Reactant: C=CC(O)(F)S.CC1C=CC1=S
Product: C[C@@H]1C2=C[C@H]1C[C@H]([C@](O)(F)S)S2
Reaction energy: +5 ± 1 kcal/mol
Barrier: 31 ± 1 kcal/mol

Reactant: C=CC(O)(F)S.CC1C=CC1=S
Product: CC1=CC=C1SCCC(O)(F)S
Reaction energy: +10 ± 1 kcal/mol
Barrier: 46 ± 1 kcal/mol

Reactant: C=CC(O)(F)S.CC1C=CC1=S
Product: C=C[C@@](F)(S)O[C@H]1CC(=S)[C@@H]1C
Reaction energy: -18 ± 1 kcal/mol
Barrier: 47 ± 1 kcal/mol

* * *

Reactant: CNC/N=C/OCO
Product: C=O.CNCNC=O
Reaction energy: +3 ± 1 kcal/mol
Barrier: 18 ± 1 kcal/mol

Reactant: CNC/N=C/OCO
Product: CNCN(C=O)CO
Reaction energy: -17 ± 1 kcal/mol
Barrier: 51 ± 1 kcal/mol

Reactant: CNC/N=C/OCO
Product: C=N.C=NCOCO
Reaction energy: +30 ± 1 kcal/mol
Barrier: 53 ± 1 kcal/mol

Reactant: CNC/N=C/OCO
Product: C=NC(NC)OCO
Reaction energy: +8 ± 1 kcal/mol
Barrier: 55 ± 1 kcal/mol

Reactant: CNC/N=C/OCO
Product: C=NC.N=COCO
Reaction energy: +14 ± 1 kcal/mol
Barrier: 70 ± 1 kcal/mol

* * *

Reactant: O=C(O)C(=O)C=S
Product: O=C1OC1(O)C=S
Reaction energy: +24 ± 1 kcal/mol
Barrier: 33 ± 1 kcal/mol

Reactant: O=C(O)C(=O)C=S
Product: O=C=CS.O=C=O
Reaction energy: -12 ± 1 kcal/mol
Barrier: 44 ± 2 kcal/mol

Reactant: O=C(O)C(=O)C=S
Product: O=C1OC(S)C1=O
Reaction energy: +8 ± 1 kcal/mol
Barrier: 50 ± 1 kcal/mol

Reactant: O=C(O)C(=O)C=S
Product: O=C(O)C=S.[C-]#[O+]
Reaction energy: -2 ± 1 kcal/mol
Barrier: 53 ± 1 kcal/mol

Reactant: O=C(O)C(=O)C=S
Product: O=C(O)C(O)=C=S
Reaction energy: +4 ± 1 kcal/mol
Barrier: 72 ± 2 kcal/mol

* * *

Reactant: CC1=C(Cl)C(Cl)N1
Product: CC(=N)/C(Cl)=C/Cl
Reaction energy: -17 ± 1 kcal/mol
Barrier: 27 ± 1 kcal/mol

Reactant: CC1=C(Cl)C(Cl)N1
Product: CC1=C(Cl)C=N1.Cl
Reaction energy: +45 ± 1 kcal/mol
Barrier: 46 ± 1 kcal/mol

Reactant: CC1=C(Cl)C(Cl)N1
Product: CC1(Cl)NC=C1Cl
Reaction energy: +1 ± 1 kcal/mol
Barrier: 50 ± 1 kcal/mol

Reactant: CC1=C(Cl)C(Cl)N1
Product: CC1=[NH+][C-](Cl)C1Cl
Reaction energy: +33 ± 1 kcal/mol
Barrier: 63 ± 1 kcal/mol

Reactant: CC1=C(Cl)C(Cl)N1
Product: C[C@@]12N[C@@H]1C2(Cl)Cl
Reaction energy: +32 ± 1 kcal/mol
Barrier: 70 ± 1 kcal/mol